Calculated reactions, lowest barriers found (gas phase, electronic energies; reactants and products apart; closed-shell steps only)

reactant: O=[N+]([O-])PCCCl
product: O=NOPCCCl
reaction energy: -7.0 ± 0.5 kcal/mol
barrier: 32.3 ± 0.5 kcal/mol

reactant: O=[N+]([O-])PCCCl
product: O=NO.P=CCCl
reaction energy: 24.0 ± 0.5 kcal/mol
barrier: 39.8 ± 0.5 kcal/mol

reactant: O=[N+]([O-])PCCCl
product: [O-]/[N+](O)=P\CCCl
reaction energy: 7.1 ± 0.5 kcal/mol
barrier: 45.6 ± 0.5 kcal/mol

reactant: O=[N+]([O-])PCCCl
product: [O-][N+](=P)OCCCl
reaction energy: 22.6 ± 0.5 kcal/mol
barrier: 82.0 ± 0.6 kcal/mol

reactant: C/C(N)=C/NO.C=C1N2N1P2O
product: CC(N)(/C=N/O)C1(C)N2N1P2O
reaction energy: -36.1 ± 0.8 kcal/mol
barrier: 30.9 ± 0.8 kcal/mol

reactant: CCC/C(C#CO)=C\O
product: CCCC(=C=C=O)CO
reaction energy: -13.7 ± 0.4 kcal/mol
barrier: 63.4 ± 0.4 kcal/mol

reactant: CCC/C(C#CO)=C\O
product: C=C.C=C(C#CO)CO
reaction energy: 31.1 ± 0.4 kcal/mol
barrier: 63.7 ± 0.4 kcal/mol

reactant: CCC/C(C#CO)=C\O
product: C=C(C#CO)C=O.CC
reaction energy: 14.0 ± 0.4 kcal/mol
barrier: 66.0 ± 0.4 kcal/mol

reactant: CCC/C(C#CO)=C\O
product: C[C@@H]1C[C@]1(C#CO)CO
reaction energy: 10.8 ± 0.4 kcal/mol
barrier: 82.2 ± 2.0 kcal/mol